Calculated reactions, lowest barriers found (gas phase, no zero-point energy; reactants and products apart)

{"reactant": "C=CO/N=C/O.CCPO", "reactions_kcal_mol": [{"product": "CCP(O)CCO/N=C/O", "reaction_energy": -28, "barrier": 32, "error": 1, "type": "addition"}, {"product": "CCPOC(C)O/N=C/O", "reaction_energy": -23, "barrier": 40, "error": 1, "type": "addition"}, {"product": "CCPOCCO/N=C/O", "reaction_energy": -11, "barrier": 62, "error": 1, "type": "addition"}]}

{"reactant": "CCC(C)(O)C(=O)C=S", "reactions_kcal_mol": [{"product": "CCC(C)=O.O=C=CS", "reaction_energy": 11, "barrier": 36, "error": 1}, {"product": "C=C(O)CC.O=C=CS", "reaction_energy": 23, "barrier": 42, "error": 1}, {"product": "CCC(C)(O)C(O)=C=S", "reaction_energy": 15, "barrier": 65, "error": 2, "type": "[1,3] hydrogen shift"}, {"product": "C=C(CC)C(=O)C=S.O", "reaction_energy": 14, "barrier": 71, "error": 1, "type": "loss of water"}, {"product": "C/C=C(/C)C(=O)C=S.O", "reaction_energy": 14, "barrier": 73, "error": 1, "type": "loss of water"}, {"product": "CC.CC(=O)C(=O)C=S", "reaction_energy": 16, "barrier": 91, "error": 1, "type": "loss of ethane"}, {"product": "C.CCC(=O)C(=O)C=S", "reaction_energy": 13, "barrier": 91, "error": 1, "type": "loss of methane"}]}

{"reactant": "CC1=C2C[C@H]2[C@@H](N)[C@@]1(N)C=N", "reactions_kcal_mol": [{"product": "C=C1C=C(C)[C@](N)(C=N)[C@@H]1N", "reaction_energy": -50, "barrier": 53, "error": 1}, {"product": "CC(=C1CC1)C(N)(C=N)C=N", "reaction_energy": -13, "barrier": 86, "error": 1}, {"product": "C[C@]12N[C@H]([C@@H]3C[C@@H]31)[C@@]2(N)C=N", "reaction_energy": -17, "barrier": 101, "error": 1}]}

{"reactant": "C/N=C(/N)Cl.O=C=C1C2=[C-][S+]12", "reactions_kcal_mol": [{"product": "C/N=C(\\Cl)N/C([O-])=C1\\C2=C[S+]21", "reaction_energy": -39, "barrier": 25, "error": 1, "type": "addition"}]}